Easiest reactions found, calculated (electronic energies, gas phase; products apart; closed-shell steps only; machine-learned potential, ±0.6 kcal/mol)

{"reactant": "C=C(P)CSC(=C)C#N", "reactions_kcal_mol": [{"product": "C=C(P)CCC(=S)C#N", "barrier": 26, "reaction_energy": -1, "type": "[3,3] sigmatropic shift"}, {"product": "C=C1CSC(=C)[C]NP1", "barrier": 63, "reaction_energy": 29}, {"product": "C=C(C#N)SCC(C)=P", "barrier": 67, "reaction_energy": -3, "type": "[1,3] hydrogen shift"}]}

---

{"reactant": "C=CCC(N)(C#N)CCC(C)=O", "reactions_kcal_mol": [{"product": "C=CCC(C#N)(CC)NC(C)=O", "barrier": 78, "reaction_energy": -11}, {"product": "C=CCC(=N)C#N.CCC(C)=O", "barrier": 110, "reaction_energy": 21}]}

---

{"reactant": "BC(=C)[C@@H](CC)[C@@H](C)C(=C)O", "reactions_kcal_mol": [{"product": "B[C@]1(C)CC(=O)[C@H](C)[C@@H]1CC", "barrier": 28, "reaction_energy": -22}]}

---

{"reactant": "NC1(O)OCN1O", "reactions_kcal_mol": [{"product": "C=NO.NC(=O)O", "barrier": 26, "reaction_energy": -24, "type": "retro-[2+2] cycloaddition"}, {"product": "NC(=O)N(O)CO", "barrier": 28, "reaction_energy": -31}, {"product": "C=O.N/C(O)=N/O", "barrier": 36, "reaction_energy": 0, "type": "retro-[2+2] cycloaddition"}, {"product": "N=C(O)N(O)CO", "barrier": 36, "reaction_energy": -13}, {"product": "N.O=C1OCN1O", "barrier": 38, "reaction_energy": 1, "type": "loss of ammonia"}, {"product": "NC(O)(O)N1CO1", "barrier": 48, "reaction_energy": 2}, {"product": "COC(N)(O)N=O", "barrier": 97, "reaction_energy": 8}]}